Isomers by computed energy, kJ/mol (gas phase, no zero-point energy; best shapes found; machine-learned potential, ±3 kJ/mol)

isomer,energy
CB(C)C(=S)NCC(C)C,0
C[B-](C)(S)C1=[NH+]CC1(C)C,67
C[B-]1(C)SC12[NH2+]CC2(C)C,102
C[B-](C)([SH2+])C1=NCC1(C)C,134